Easiest reactions found, calculated (gas phase, no zero-point energy; reactants and products apart; closed-shell steps only)

From B/C(Br)=C/C.CSC(N)C=N

| product | barrier (kJ/mol) | reaction energy (kJ/mol) |
|---|---|---|
| [BH2-]=C(Br)[C@H](C)/[NH+]=C\[C@H](N)SC | 65 ± 3 | +47 ± 3 |
| [BH2-]=C(Br)[C@H](C)/[NH+]=C\[C@@H](N)SC | 66 ± 3 | +47 ± 3 |

From CC[C@]1(C)[C@H](N)C=C(F)N1C

| product | barrier (kJ/mol) | reaction energy (kJ/mol) |
|---|---|---|
| CC[C@]1(C)[C@H](N)[C@H]1/C(F)=N/C | 261 ± 9 | +25 ± 3 |
| CCC1(C)C(N)=C[C-](F)[NH+]1C | 306 ± 3 | +201 ± 3 |
| CCC(C)N(C)/C(F)=C\C=N | 414 ± 3 | +43 ± 3 |

From CPN(SS)C1=CC1

| product | barrier (kJ/mol) | reaction energy (kJ/mol) |
|---|---|---|
| CP[N+](S[S-])=C1CC1 | 85 ± 2 | +1 ± 2 |
| C/P=[N+](\SS)[C-]1CC1 | 188 ± 3 | +54 ± 9 |

From C=C(S)C(C)(F)[SiH3]

| product | barrier (kJ/mol) | reaction energy (kJ/mol) |
|---|---|---|
| C/C(F)=C(/S)C[SiH3] | 196 ± 2 | -29 ± 2 |
| C[C@@]1(F)[SiH2][C@]1(C)S | 213 ± 2 | +47 ± 2 |
| CC(=S)C(C)(F)[SiH3] | 224 ± 2 | -26 ± 2 |
| C=C([SiH3])C(=C)S.F | 226 ± 2 | +36 ± 2 |
| C=C(S[SiH3])C(C)F | 282 ± 2 | -81 ± 2 |
| C/C(S)=C(/F)C[SiH3] | 283 ± 2 | -28 ± 2 |
| C=C(S)C(C)=[SiH2].F | 300 ± 2 | +101 ± 2 |

From CCC(N)P(Cl)C#CN=N

| product | barrier (kJ/mol) | reaction energy (kJ/mol) |
|---|---|---|
| CCC=N.N=NC=C=PCl | 164 ± 3 | +56 ± 3 |
| [NH-][N+]#C[C@H]1CC[C@H](N)P1Cl | 213 ± 3 | -78 ± 3 |
| CCC(N)P=C=C=NNCl | 315 ± 3 | +155 ± 3 |

From CC1(CCBr)CN1

| product | barrier (kJ/mol) | reaction energy (kJ/mol) |
|---|---|---|
| Br.C=CC1(C)CN1 | 247 ± 2 | +90 ± 2 |
| C/N=C(/C)CCBr | 285 ± 2 | -41 ± 2 |
| C/N=C(\C)CCBr | 288 ± 2 | -48 ± 2 |
| C=C(CN)CCBr | 289 ± 2 | -35 ± 2 |
| C[C@H](Br)[C@]1(C)CN1 | 303 ± 2 | -9 ± 2 |
| C/C(=C/CBr)CN | 343 ± 2 | -36 ± 2 |
| BrCCC1=NC1.C | 420 ± 9 | +110 ± 2 |